Ring opening, calculated barrier and reaction energy (gas phase, electronic energies; closed-shell steps only; from a machine-learned potential)

(barrier, reaction energy; kcal/mol)
C/C=C1\C2=C(C)C(C)=CC21 → CC=C=C1C=CC(C)=C1C: 0.8 ± 0.4, -37.1 ± 0.4
CN(Br)[C@]12OO[C@H]1S2 → C/[N+](Br)=C1/OOC1[S-]: 7.7 ± 0.6, 6.7 ± 0.6
C=C1C2=NPC1N(C)O2 → C=C1C=[PH]=[N+]=C1O[N-]C: 18.6 ± 0.7, -29.3 ± 2.1
NC12CN=C1C(=S)N2 → C=NC1=C(N)NC1=S: 22.7 ± 0.6, -39.7 ± 0.6
O=C1C=CC1C#CO[SiH3] → O=C=C/C=C/C#CO[SiH3]: 22.8 ± 0.6, -7.1 ± 0.6
FC1=C2SC2C1 → C=C(F)C1=CS1: 29.6 ± 0.4, -28.5 ± 0.5
CCCC1(N=C=O)C=CC1 → C=C/C=C(\CCC)N=C=O: 32.6 ± 0.7, -13.3 ± 0.7
CC1(OSN)C=CC1 → C=C/C=C(\C)OSN: 35.7 ± 0.6, -11.4 ± 0.6
O=C(CNCO)C1=CCC1 → C=CC(=C)C(=O)CNCO: 38.3 ± 0.7, -4.7 ± 0.7
CC[Si@]1(C)N(C)[C@]1(C)Cl → CC/[Si](C)=[N+](/C)[C-](C)Cl: 47.5 ± 0.6, 28.4 ± 0.6
C=C1C(=O)NC1OC → C=C=C([O-])/[NH+]=C/OC: 54.5 ± 0.6, 46.0 ± 0.6
CC1(O)C=NC=C1N=O → C#[N+][CH-]/C(N=O)=C(/C)O: 58.8 ± 0.6, 32.5 ± 0.6
NC1=C(F)NCC1 → C=[NH+][C-](F)C(=C)N: 69.9 ± 2.1, 36.6 ± 0.5